Easiest reactions found, calculated (gas phase, electronic energies; reactants and products apart; closed-shell steps only; machine-learned potential)

Reactant: C=CN(CO)C(C)O
Product: C/C=N/CO.CC=O
Barrier: 40.1 ± 0.6 kcal/mol
Reaction energy: 12.3 ± 0.6 kcal/mol

Reactant: C=CN(CO)C(C)O
Product: C/C=N/C(C)O.C=O
Barrier: 40.9 ± 0.6 kcal/mol
Reaction energy: 15.8 ± 0.6 kcal/mol

Reactant: C=CN(CO)C(C)O
Product: C=CNCO.CC=O
Barrier: 49.4 ± 0.6 kcal/mol
Reaction energy: 14.6 ± 0.6 kcal/mol

Reactant: C=CN(CO)C(C)O
Product: C=CN(C=C)CO.O
Barrier: 65.0 ± 0.6 kcal/mol
Reaction energy: 17.1 ± 0.6 kcal/mol

Reactant: C=CN(CO)C(C)O
Product: C/C=N\CO.C=CO
Barrier: 72.9 ± 0.6 kcal/mol
Reaction energy: 24.3 ± 0.6 kcal/mol

Reactant: C=CN(CO)C(C)O
Product: C=CNCO.C=CO
Barrier: 79.3 ± 0.6 kcal/mol
Reaction energy: 23.9 ± 0.6 kcal/mol

Reactant: C=CN(CO)C(C)O
Product: CC(O)N1CCOC1
Barrier: 82.9 ± 0.6 kcal/mol
Reaction energy: -3.0 ± 0.6 kcal/mol

* * *

Reactant: CC#CC(C)(O)C(C)(C)C
Product: C=C(C)C.CC=C=C(C)O
Barrier: 66.1 ± 0.5 kcal/mol
Reaction energy: 23.0 ± 0.4 kcal/mol

Reactant: CC#CC(C)(O)C(C)(C)C
Product: C=C(C#CC)C(C)(C)C.O
Barrier: 66.3 ± 0.4 kcal/mol
Reaction energy: 10.7 ± 0.4 kcal/mol

Reactant: CC#CC(C)(O)C(C)(C)C
Product: C/C=C1/OC1(C)C(C)(C)C
Barrier: 75.6 ± 0.4 kcal/mol
Reaction energy: 3.3 ± 0.4 kcal/mol

Reactant: CC#CC(C)(O)C(C)(C)C
Product: C#CC.CC(=O)C(C)(C)C
Barrier: 76.7 ± 0.4 kcal/mol
Reaction energy: 11.2 ± 0.4 kcal/mol

Reactant: CC#CC(C)(O)C(C)(C)C
Product: CC#CC(C)=O.CC(C)C
Barrier: 88.3 ± 0.4 kcal/mol
Reaction energy: 10.8 ± 0.4 kcal/mol

Reactant: CC#CC(C)(O)C(C)(C)C
Product: C.CC#CC(=O)C(C)(C)C
Barrier: 88.4 ± 0.4 kcal/mol
Reaction energy: 6.8 ± 0.4 kcal/mol

* * *

Reactant: CN(S)PC#N.COC(=O)CBr
Product: COC(O)(CBr)N=C=PN(C)S
Barrier: 35.7 ± 0.8 kcal/mol
Reaction energy: 24.4 ± 0.8 kcal/mol

Reactant: CN(S)PC#N.COC(=O)CBr
Product: COP(C#N)N(C)S.O=CCBr
Barrier: 60.7 ± 0.8 kcal/mol
Reaction energy: 1.2 ± 0.8 kcal/mol

Reactant: CN(S)PC#N.COC(=O)CBr
Product: C/N=C(\OC(=O)CBr)PN(C)S
Barrier: 76.0 ± 0.8 kcal/mol
Reaction energy: -1.9 ± 0.8 kcal/mol

* * *

Reactant: CC1=CCC1C.CONC(=O)Br
Product: CON[C@](O)(Br)[C@@H]1CC(C)=C1C
Barrier: 34.4 ± 0.8 kcal/mol
Reaction energy: -10.9 ± 0.8 kcal/mol

Reactant: CC1=CCC1C.CONC(=O)Br
Product: CO/N=C(/Br)O[C@]1(C)CC[C@H]1C
Barrier: 35.0 ± 0.9 kcal/mol
Reaction energy: -6.1 ± 0.8 kcal/mol

Reactant: CC1=CCC1C.CONC(=O)Br
Product: C=C1[C@H](C)C[C@H]1[C@@](O)(Br)NOC
Barrier: 38.5 ± 0.9 kcal/mol
Reaction energy: -7.5 ± 0.8 kcal/mol

Reactant: CC1=CCC1C.CONC(=O)Br
Product: CON(C(=O)Br)[C@]1(C)CC[C@@H]1C
Barrier: 43.7 ± 0.8 kcal/mol
Reaction energy: -24.6 ± 0.8 kcal/mol

* * *

Reactant: O=C(C=S)O/C=C/O
Product: O=C=CSC(O)C=O
Barrier: 28.9 ± 0.6 kcal/mol
Reaction energy: -3.0 ± 0.6 kcal/mol

Reactant: O=C(C=S)O/C=C/O
Product: OC1C=[O+]/C(=C\[S-])O1
Barrier: 44.3 ± 0.6 kcal/mol
Reaction energy: 30.6 ± 2.1 kcal/mol

Reactant: O=C(C=S)O/C=C/O
Product: O=C1OCC(O)C1=S
Barrier: 46.9 ± 0.6 kcal/mol
Reaction energy: -22.2 ± 0.6 kcal/mol

Reactant: O=C(C=S)O/C=C/O
Product: O=CCOC(=O)C=S
Barrier: 59.4 ± 0.6 kcal/mol
Reaction energy: -10.5 ± 0.6 kcal/mol

Reactant: O=C(C=S)O/C=C/O
Product: C#CO.O=C(O)C=S
Barrier: 66.9 ± 0.6 kcal/mol
Reaction energy: 31.6 ± 0.6 kcal/mol

Reactant: O=C(C=S)O/C=C/O
Product: O/C=C/OC(O)=C=S
Barrier: 70.9 ± 2.1 kcal/mol
Reaction energy: 34.1 ± 0.6 kcal/mol

* * *

Reactant: [CH2-]/[NH+]=C1\SC1=C=O
Product: C=N[C@]12S[C@H]1C2=O
Barrier: 37.1 ± 0.5 kcal/mol
Reaction energy: -25.7 ± 0.5 kcal/mol